Computed reactions and their energies (gas phase, no zero-point energy; relative to separate molecules; products apart, ions in contact; closed-shell steps only)

Reactant: CC1(O)CN=NC1
Product: CC1(O)CC1.N#N
Reaction energy: -1.20 ± 0.02 eV

Reactant: CC1(O)CN=NC1
Product: CC1=CN=NC1.O
Reaction energy: +0.35 ± 0.02 eV

Reactant: CC1(O)CN=NC1
Product: C=NNCC(C)=O
Reaction energy: +0.27 ± 0.02 eV

Reactant: CC1(O)CN=NC1
Product: CC1(O)C=NN=C1.[H][H]
Reaction energy: +1.44 ± 0.02 eV

Reactant: CC1(O)CN=NC1
Product: C=C1CN=NC1.O
Reaction energy: +0.70 ± 0.02 eV

Reactant: CC1(O)CN=NC1
Product: C/N=N\CC(C)=O
Reaction energy: +0.66 ± 0.02 eV

Reactant: CC1(O)CN=NC1
Product: C.O=C1CN=NC1
Reaction energy: +0.54 ± 0.02 eV

---

Reactant: C=C=C=C1SC1(CC)CC
Product: C#CC#CC(S)(CC)CC
Reaction energy: +0.15 ± 0.03 eV

Reactant: C=C=C=C1SC1(CC)CC
Product: C=C=C=C(CC)C(=S)CC
Reaction energy: -0.44 ± 0.03 eV

Reactant: C=C=C=C1SC1(CC)CC
Product: CC#CC(=S)/C(=C\C)CC
Reaction energy: -0.65 ± 0.03 eV

---

Reactant: CCC(C)C(O)(O)N=S
Product: C/C=C/C.OC(O)=NS
Reaction energy: -0.14 ± 0.09 eV

Reactant: CCC(C)C(O)(O)N=S
Product: CCC(C)C(=O)N=S.O
Reaction energy: +0.25 ± 0.09 eV

Reactant: CCC(C)C(O)(O)N=S
Product: CCC(C)/C(O)=N\SO
Reaction energy: -0.68 ± 0.09 eV

---

Reactant: B[C@]1(C)C[C@@H]1CN
Product: B=C(C)C(C)CN
Reaction energy: +0.62 ± 0.02 eV

Reactant: B[C@]1(C)C[C@@H]1CN
Product: B=C(C)CCCN
Reaction energy: +0.67 ± 0.02 eV

Reactant: B[C@]1(C)C[C@@H]1CN
Product: B/C(C)=C\CCN
Reaction energy: -0.22 ± 0.02 eV

Reactant: B[C@]1(C)C[C@@H]1CN
Product: B/C(C)=C(\C)CN
Reaction energy: -0.26 ± 0.02 eV

Reactant: B[C@]1(C)C[C@@H]1CN
Product: BC(=C)C(C)CN
Reaction energy: -0.25 ± 0.02 eV

---

Reactant: CCC(C)N(CC)CN(N)Br
Product: Br.CCC(C)N(CC)CN=N
Reaction energy: -0.13 ± 0.03 eV

Reactant: CCC(C)N(CC)CN(N)Br
Product: CCC(C)N(/C=N/[NH3+])CC.[Br-]
Reaction energy: -1.44 ± 0.04 eV

---

Reactant: CC1CCPC1.COOC(=O)O
Product: COOC(O)(O)P1CCC(C)C1
Reaction energy: -0.07 ± 0.04 eV

---

Reactant: CCCCC1=C(C#N)N1
Product: CCC/C=C1/NC1=C=N
Reaction energy: +0.48 ± 0.03 eV

Reactant: CCCCC1=C(C#N)N1
Product: CCCCC1N=C1C#N
Reaction energy: -1.07 ± 0.03 eV

---

Reactant: C[C@H](N)[C@@H]1C(=N)O[C@H]1C(=O)F
Product: CC(N)/C=C/C(=O)F.N=C=O
Reaction energy: -0.34 ± 0.03 eV

Reactant: C[C@H](N)[C@@H]1C(=N)O[C@H]1C(=O)F
Product: C[C@H](N)[C@H](C#N)[C@@H](O)C(=O)F
Reaction energy: -0.56 ± 0.03 eV

Reactant: C[C@H](N)[C@@H]1C(=N)O[C@H]1C(=O)F
Product: C[C@H](N)[C@@H]1C(=N)OC1=C=O.F
Reaction energy: +2.07 ± 0.03 eV

Reactant: C[C@H](N)[C@@H]1C(=N)O[C@H]1C(=O)F
Product: C[C@H](N)[C@@H]1C(=N)O/C1=C(/O)F
Reaction energy: +1.25 ± 0.03 eV

---

Reactant: O=C=C1[C@H]2CO[C@@H]1C2
Product: O=C1CC2OCC=C12
Reaction energy: -0.39 ± 0.01 eV

Reactant: O=C=C1[C@H]2CO[C@@H]1C2
Product: C=CCOC=C=C=O
Reaction energy: -0.03 ± 0.02 eV

Reactant: O=C=C1[C@H]2CO[C@@H]1C2
Product: O=C=CC1C=COC1
Reaction energy: -0.97 ± 0.01 eV

Reactant: O=C=C1[C@H]2CO[C@@H]1C2
Product: O=CC1=CCC1C=O
Reaction energy: -0.74 ± 0.01 eV

Reactant: O=C=C1[C@H]2CO[C@@H]1C2
Product: O=C=C1C=CC1CO
Reaction energy: -0.06 ± 0.01 eV

---

Reactant: C[C@H]1COCN[C@H]1Cl
Product: CC1C=NCOC1.Cl
Reaction energy: +0.62 ± 0.02 eV

Reactant: C[C@H]1COCN[C@H]1Cl
Product: C=C(C)C(Cl)NCO
Reaction energy: +0.39 ± 0.03 eV

Reactant: C[C@H]1COCN[C@H]1Cl
Product: CCCOC/N=C/Cl
Reaction energy: +0.75 ± 0.02 eV

---

Reactant: C=C([C@H](N)[C@@H](C)Cl)N(C)O
Product: C=CC(N)C(=C)N(C)O.Cl
Reaction energy: +0.87 ± 0.03 eV

Reactant: C=C([C@H](N)[C@@H](C)Cl)N(C)O
Product: C=NC(=C)[C@H](N)[C@@H](C)Cl.O
Reaction energy: -1.08 ± 0.03 eV

Reactant: C=C([C@H](N)[C@@H](C)Cl)N(C)O
Product: C[C@@H](Cl)[C@H]1N[C@@]1(C)N(C)O
Reaction energy: +0.12 ± 0.03 eV

---

Reactant: CCC1=NN(C)CC1
Product: CCC1=CC[NH+](C)[N-]1
Reaction energy: +1.61 ± 0.02 eV

Reactant: CCC1=NN(C)CC1
Product: CCC1(/N=N/C)CC1
Reaction energy: +1.07 ± 0.02 eV

Reactant: CCC1=NN(C)CC1
Product: C=NCCC(=N)CC
Reaction energy: -0.03 ± 0.02 eV

Reactant: CCC1=NN(C)CC1
Product: CC=C=NN(C)CC
Reaction energy: +1.52 ± 0.02 eV